Loss of hydrogen cyanide, calculated reaction energy and barrier (gas phase, no zero-point energy; products apart; ±2 kJ/mol)

(reaction energy, barrier; kJ/mol)
C=CN(C=N)C(=C)C → C#N.C=C(C)/N=C/C: 33, 186
C=NCC#CC(C)=O → C#N.C=C=CC(C)=O: -13, 179
C=C(CF)OC=N → C#N.CC(=O)CF: -18, 155
C=NC=C=NC → C#CNC.C#N: 71, 227